Calculated reactions, lowest barriers found (gas phase, electronic energies; reactants and products apart; closed-shell steps only; machine-learned potential)

C=C.Cl

| product | reaction energy (kcal/mol) | barrier (kcal/mol) | kind |
|---|---|---|---|
| CCCl | -21 ± 1 | 41 ± 1 | addition |
| C=CCl.[H][H] | 18 ± 1 | 96 ± 1 |  |

C=C(CCC)C(O)CC

| product | reaction energy (kcal/mol) | barrier (kcal/mol) | kind |
|---|---|---|---|
| C=C.C=C(C)C(O)CC | 24 ± 1 | 60 ± 1 | loss of ethylene |
| CCC[C@@]1(C)O[C@H]1CC | 5 ± 1 | 65 ± 1 |  |
| C=CCCC.CCC=O | 14 ± 1 | 87 ± 1 |  |

C[C@@H]1ON[C@H]1C(=N)N=O

| product | reaction energy (kcal/mol) | barrier (kcal/mol) | kind |
|---|---|---|---|
| CC=O.N=CC(=N)N=O | -29 ± 2 | 40 ± 2 | retro-[2+2] cycloaddition |
| C=CON/C=C(/N)N=O | -5 ± 2 | 68 ± 2 |  |
| C=CC(NO)C(=N)N=O | -4 ± 2 | 72 ± 2 |  |